Easiest reactions found, calculated (gas phase, electronic energies; products apart)

Reactant: C=N[C@@]1(Cl)O[C@H](C)CC1=S
Product: C[C@@H]1C[C@@]2(Cl)SCN=C2O1
Barrier: 78 ± 3 kJ/mol
Reaction energy: -91 ± 3 kJ/mol

Reactant: C=N[C@@]1(Cl)O[C@H](C)CC1=S
Product: C#N.CC1CC(S)=C(Cl)O1
Barrier: 153 ± 3 kJ/mol
Reaction energy: 29 ± 3 kJ/mol

Reactant: C=N[C@@]1(Cl)O[C@H](C)CC1=S
Product: C=NC(=O)C(=S)CC(C)Cl
Barrier: 246 ± 3 kJ/mol
Reaction energy: -19 ± 3 kJ/mol

Reactant: C=N[C@@]1(Cl)O[C@H](C)CC1=S
Product: C/N=C(/Cl)C(=S)CC(C)=O
Barrier: 268 ± 3 kJ/mol
Reaction energy: -9 ± 3 kJ/mol

Reactant: C=N[C@@]1(Cl)O[C@H](C)CC1=S
Product: C=CCC(=S)C(O)(Cl)N=C
Barrier: 268 ± 3 kJ/mol
Reaction energy: 44 ± 3 kJ/mol

Reactant: C=N[C@@]1(Cl)O[C@H](C)CC1=S
Product: C=N[C@@]1(Cl)O[C@H](C)C=C1S
Barrier: 272 ± 3 kJ/mol
Reaction energy: -8 ± 3 kJ/mol

Reactant: C=N[C@@]1(Cl)O[C@H](C)CC1=S
Product: C[C@@H]1C=C2SN(C)[C@@]2(Cl)O1
Barrier: 281 ± 3 kJ/mol
Reaction energy: 114 ± 3 kJ/mol

Reactant: C=N[C@@]1(Cl)O[C@H](C)CC1=S
Product: C/N=C(/Cl)OC(C)C=C=S
Barrier: 296 ± 3 kJ/mol
Reaction energy: 66 ± 3 kJ/mol

Reactant: O=C(Cl)[C@@H]1[C@@H]2O[C@@H]21
Product: O=C/C=C/C(=O)Cl
Barrier: 78 ± 2 kJ/mol
Reaction energy: -247 ± 2 kJ/mol

Reactant: O=C(Cl)[C@@H]1[C@@H]2O[C@@H]21
Product: Cl.O=C=C1[C@H]2O[C@@H]12
Barrier: 200 ± 2 kJ/mol
Reaction energy: 169 ± 2 kJ/mol

Reactant: NC1C=C=NCC1
Product: N#C[C@@H]1CC[C@H]1N
Barrier: 137 ± 9 kJ/mol
Reaction energy: -166 ± 2 kJ/mol

Reactant: NC1C=C=NCC1
Product: C#CNCCC=N
Barrier: 138 ± 2 kJ/mol
Reaction energy: -8 ± 2 kJ/mol

Reactant: NC1C=C=NCC1
Product: N[C@@H]1CCC2=N[C@H]21
Barrier: 148 ± 9 kJ/mol
Reaction energy: 15 ± 2 kJ/mol

Reactant: NC1C=C=NCC1
Product: C=CC(N)C=C=N
Barrier: 225 ± 2 kJ/mol
Reaction energy: -54 ± 2 kJ/mol

Reactant: N=NC(S)C1=CC1
Product: N#N.SC=C1CC1
Barrier: 42 ± 2 kJ/mol
Reaction energy: -299 ± 2 kJ/mol

Reactant: N=NC(S)C1=CC1
Product: N=[NH+]C([S-])C1=CC1
Barrier: 132 ± 2 kJ/mol
Reaction energy: 84 ± 2 kJ/mol

Reactant: N=NC(S)C1=CC1
Product: NN1SC1C1=CC1
Barrier: 132 ± 9 kJ/mol
Reaction energy: 47 ± 2 kJ/mol

Reactant: N=NC(S)C1=CC1
Product: NN1C(S)C12C=C2
Barrier: 207 ± 2 kJ/mol
Reaction energy: 88 ± 2 kJ/mol

Reactant: N=NC(S)C1=CC1
Product: N/N=C(/S)C1=CC1
Barrier: 238 ± 2 kJ/mol
Reaction energy: -53 ± 2 kJ/mol

Reactant: N=NC(S)C1=CC1
Product: N/N=C(\S)C1=CC1
Barrier: 244 ± 2 kJ/mol
Reaction energy: -66 ± 2 kJ/mol